Calculated reaction path (gas phase, no zero-point energy; ±0.7 kcal/mol)

CC(=O)C(C)(O)/C(C)=N/O → CC(=O)C(C)(O)/C(C)=[NH+]/[O-] ([1,2] hydrogen shift)

Reactant (Å):
C -1.4 -2.3 -0.1
C -1.0 -0.9 0.4
O -1.3 -0.6 1.5
C -0.3 0.0 -0.5
C -1.3 0.9 -1.2
O 0.4 -0.8 -1.5
C 0.8 0.8 0.3
C 1.7 -0.0 1.1
N 0.8 2.0 0.2
O 1.8 2.6 0.9
H -0.5 -2.9 -0.3
H -2.0 -2.8 0.6
H -1.8 -2.2 -1.1
H -2.0 0.3 -1.7
H -0.8 1.6 -1.9
H -1.8 1.5 -0.4
H 0.8 -0.2 -2.1
H 1.7 -1.1 0.9
H 2.8 0.4 1.0
H 1.5 0.1 2.2
H 1.7 3.6 0.8

Transition state (Å), 56.5 kcal/mol above it:
C -1.3 -2.3 -0.0
C -1.1 -0.9 0.4
O -1.5 -0.4 1.4
C -0.3 0.1 -0.5
C -1.2 1.1 -1.1
O 0.3 -0.8 -1.5
C 0.8 0.7 0.3
C 1.8 -0.2 1.0
N 0.9 2.0 0.3
O 2.0 2.6 1.1
H -0.4 -2.8 -0.1
H -2.0 -2.8 0.7
H -1.8 -2.3 -1.0
H -2.0 0.6 -1.7
H -0.7 1.8 -1.8
H -1.7 1.7 -0.3
H 0.7 -0.2 -2.2
H 1.8 -1.2 0.7
H 2.8 0.2 0.9
H 1.6 -0.1 2.1
H 0.9 3.1 0.4

Product (Å), at 12.3 kcal/mol:
C -1.4 -2.2 -0.0
C -1.1 -0.8 0.4
O -1.6 -0.3 1.4
C -0.2 0.1 -0.5
C -1.2 1.2 -1.1
O 0.3 -0.7 -1.5
C 0.9 0.7 0.3
C 1.9 -0.2 1.0
N 1.0 1.9 0.5
O 1.9 2.5 1.2
H -0.4 -2.7 -0.1
H -2.0 -2.7 0.7
H -1.8 -2.2 -1.0
H -1.9 0.7 -1.7
H -0.6 1.9 -1.7
H -1.6 1.8 -0.3
H 0.9 -0.2 -2.1
H 1.8 -1.3 0.6
H 2.9 0.1 0.8
H 1.7 -0.2 2.1
H 0.3 2.6 0.1

Bond lengths, start to saddle to product (Å; atoms in order): O10–H21 0.96, 1.30, 1.95; N9–H21 1.86, 1.12, 1.02